Reactions found by calculation (electronic energies, gas phase; products apart; from a machine-learned potential)

C[C@]1([CH:3]=[NH:4])S[C@@H](F)[CH2:2]C1=[CH2:1] → C[C@]12S[C@@H](F)[CH:2]=C1[CH2:1][C@H:3]2[NH2:4] (rearrangement): broken C2-H5; formed C1-C3, N4-H5; barrier 46.4 ± 0.7 kcal/mol, energy change 15.7 ± 0.7 kcal/mol

C=C1[C@@](C)(C=N)S[C@@H:2]([F:3])[CH2:1]1 → C=C1C(C)(C=N)S[CH:2]=[CH:1]1.[FH:3] (loss of hydrogen fluoride): broken C1-H4, C2-F3; formed F3-H4; barrier 56.2 ± 0.7 kcal/mol, energy change 8.1 ± 0.7 kcal/mol

C[C@:3]1(C=[NH:4])S[C@@H](F)C[C:2]1=[CH2:1] → C/[C:3](=C\[NH2:4])SC(F)C[C:2]#[CH:1] (rearrangement): broken C1-H5, C2-C3; formed N4-H5; barrier 63.2 ± 0.7 kcal/mol, energy change 33.5 ± 0.7 kcal/mol

C[C@]1([CH:3]=[NH:4])S[C@@H](F)[CH2:2]C1=[CH2:1] → C[C@]12S[C@@H](F)[CH:2]=C1[CH2:1][NH:4][CH2:3]2 (rearrangement): broken C2-H5; formed C1-N4, C3-H5; barrier 71.6 ± 2.1 kcal/mol, energy change 0.3 ± 0.7 kcal/mol

C=C1[C@@](C)(C=N)[S:3][C@@H:2](F)[CH2:1]1 → C=C(C(C)(C=N)[SH:3])/[CH:1]=[CH:2]\F (rearrangement): broken C1-H4, C2-S3; formed S3-H4; barrier 78.0 ± 0.7 kcal/mol, energy change 22.6 ± 0.7 kcal/mol